Computed reactions, easiest found (electronic energies, gas phase; products apart; machine-learned potential)

reaction, reaction energy, barrier (kcal/mol)
C=C1C(=O)CC2=C1C(N)N2 >> C=C1C(=O)CC(=N)/C1=C/N  -35.9 ± 0.7  8.7 ± 0.7
C=C1C(=O)CC2=C1C(N)N2 >> CC1=C(C=N)C(=N)CC1=O  -39.5 ± 0.7  57.1 ± 0.7
CON(C)/C=C(/N)O >> C/N=C\C(N)=O.CO  -34.6 ± 0.6  11.9 ± 0.6
CON(C)/C=C(/N)O >> C/N=C\C(N)O.C=O  -13.7 ± 0.6  36.3 ± 0.6
CON(C)/C=C(/N)O >> C/N=C/C(N)(O)OC  -40.7 ± 0.6  39.2 ± 0.6
CON(C)/C=C(/N)O >> C/N=C/C(=N)O.CO  -29.1 ± 0.6  44.0 ± 0.6
CON(C)/C=C(/N)O >> C/N=C\C(=N)O.CO  -23.3 ± 0.6  48.4 ± 0.6
CC(=O)C(CO)OC=O >> C/C(O)=C\OC=O.C=O  33.2 ± 0.4  41.7 ± 0.4
CC(=O)C(CO)OC=O >> CC1=C(CO)OC(O)O1  14.4 ± 0.4  52.1 ± 0.4
CC(=O)C(CO)OC=O >> CC(=O)C(O)CO.[C-]#[O+]  6.6 ± 0.4  66.2 ± 0.4
CC(=O)C(CO)OC=O >> C/C(O)=C(/CO)OC=O  8.8 ± 0.4  73.7 ± 0.4
CC(=O)C(CO)OC=O >> C.O=C=C(CO)OC=O  36.5 ± 0.4  95.4 ± 0.4
CC(=O)C(CO)OC=O >> C=O.CC(=O)COC=O  21.4 ± 0.4  97.0 ± 0.4